Isomers, calculated energies in kcal/mol (gas phase, no zero-point energy; best shapes found; ±0.5 kcal/mol)

C/C=C1\NN=C1N  0.0
C/C=C1/NN=C1N  0.8
CC=C=C(N)N=N  11.6